Calculated relative energies of isomers, kcal/mol (gas phase, no zero-point energy; best shapes found; from a machine-learned potential, ±0.8 kcal/mol)

isomer,energy
C#CCCC(=O)/N=C\CC=O,0.0
C1=COC(/N=C\C2CO2)=CC1,11.4
C#CCCC(=O)/N=C\C1CO1,21.9
C#CCC/C(O)=N/C=C1\CO1,37.8